Reactions found by calculation (gas phase, electronic energies; products apart; machine-learned potential)

O[B:3]([CH:2]=C=[CH2:1])[OH:4] → C([CH3:1])#[CH:2].O[B:3]=[O:4] (fragmentation): broken C2-B3, O4-H5; formed C1-H5; Ea = 44.2 ± 0.4 kcal/mol   energy change 30.7 ± 0.4 kcal/mol

O[B:3](O)[CH:1]=C=[CH2:2] → O[B:3](O)[CH2:2]C#[CH:1] ([1,3] shift of a group): broken C1-B3; formed C2-B3; Ea = 47.4 ± 0.4 kcal/mol   energy change 3.0 ± 0.4 kcal/mol

C=C=[CH:1][B:2](O)[OH:3] → C=C=[CH2:1].O[B:2]=[O:3] (fragmentation): broken C1-B2, O3-H4; formed C1-H4; Ea = 67.0 ± 0.5 kcal/mol   energy change 32.1 ± 0.4 kcal/mol

OB(O)[CH:3]=[C:2]=[CH2:1] → OB(O)[C:3]1=[CH:2][CH2:1]1 (rearrangement): broken C3-H4; formed C1-C3, C2-H4; Ea = 67.5 ± 2.1 kcal/mol   energy change 21.6 ± 0.4 kcal/mol

C=[C:1]=[CH:2]B(O)[OH:3] → C=[CH:1][CH:2]1B(O)[O:3]1 (rearrangement): broken O3-H4; formed C1-H4, C2-O3; Ea = 78.5 ± 0.4 kcal/mol   energy change 26.6 ± 0.4 kcal/mol

O[B:3](C=[C:2]=[CH2:1])[OH:4] → O[B:3]1C=[C:2]1[CH2:1][OH:4] (rearrangement): broken B3-O4; formed C1-O4, C2-B3; Ea = 105.8 ± 0.4 kcal/mol   energy change 52.6 ± 0.5 kcal/mol


C=N[C:1]1(C)C(=O)[C:2]12C=C2 → C=[N+]=[C:1](C)C([O-])=[C:2]1C=C1 (ring opening): broken C1-C2; Ea = 7.8 ± 0.6 kcal/mol   energy change 0.6 ± 0.6 kcal/mol


CS[C:1](Cl)([Br:2])[O:3][P:4](C)O → CS[C:1](Cl)=[O:3].C[P:4](O)[Br:2] (fragmentation): broken C1-Br2, O3-P4; formed Br2-P4; Ea = 26.5 ± 0.7 kcal/mol   energy change -10.4 ± 0.6 kcal/mol

CS[C:1](Br)([Cl:2])[O:3][P:4](C)O → CS[C:1](Br)=[O:3].C[P:4](O)[Cl:2] (fragmentation): broken C1-Cl2, O3-P4; formed Cl2-P4; Ea = 39.1 ± 0.7 kcal/mol   energy change -10.7 ± 0.6 kcal/mol

C[S:1][C:2](Cl)(Br)[O:3][P:4](C)O → C[S:1][P:4](C)O.Cl[C:2](Br)=[O:3] (fragmentation): broken S1-C2, O3-P4; formed S1-P4; Ea = 42.2 ± 0.7 kcal/mol   energy change 6.1 ± 0.7 kcal/mol

CSC(Cl)(Br)[O:1][P:2](C)[OH:3] → CSC(Cl)(Br)[OH:1].C[P:2]=[O:3] (fragmentation): broken O1-P2, O3-H4; formed O1-H4; Ea = 45.5 ± 0.6 kcal/mol   energy change 36.1 ± 0.6 kcal/mol

CSC(Cl)(Br)[O:1][P:2](O)[CH3:3] → CSC(Cl)(Br)[OH:1].O[P:2]=[CH2:3] (fragmentation): broken O1-P2, C3-H4; formed O1-H4; Ea = 61.7 ± 0.7 kcal/mol   energy change 40.9 ± 0.6 kcal/mol

CSC(Cl)(Br)O[P:1]([CH3:2])[OH:3] → CSC(Cl)(Br)O[P:1]=[CH2:2].[OH2:3] (loss of water): broken P1-O3, C2-H4; formed O3-H4; Ea = 69.8 ± 0.7 kcal/mol   energy change 41.9 ± 0.6 kcal/mol


C/[CH:1]=N/C(CO)=[CH:2]/P → C[C@H:1]1N=C(CO)[C@@H:2]1P (ring closure (ring of 4)): formed C1-C2; Ea = 35.6 ± 0.6 kcal/mol   energy change 2.7 ± 0.6 kcal/mol

C/C=N/C(=C/[PH2:1])[CH2:2][OH:3] → C/C=N/C(C=[PH:1])=[CH2:2].[OH2:3] (loss of water): broken P1-H4, C2-O3; formed O3-H4; Ea = 48.4 ± 0.6 kcal/mol   energy change 7.8 ± 0.6 kcal/mol

C/C=N/[C:1](=C/[PH2:2])CO → C/C=N/[CH:1](C=[PH:2])CO ([1,3] hydrogen shift): broken P2-H3; formed C1-H3; Ea = 59.0 ± 0.6 kcal/mol   energy change 1.6 ± 0.6 kcal/mol

C/C=N/C(C[OH:2])=[CH:1]/P → CC=[N+]=C(C[O-:2])[CH2:1]P ([1,4] hydrogen shift): broken O2-H3; formed C1-H3; Ea = 59.1 ± 0.6 kcal/mol   energy change 49.5 ± 0.6 kcal/mol

C/[CH:1]=N/[C:2](=C/P)[CH2:3][OH:4] → C[CH2:1]N=[C:2]=CP.[CH2:3]=[O:4] (loss of formaldehyde): broken C2-C3, O4-H5; formed C1-H5; Ea = 60.7 ± 0.6 kcal/mol   energy change 28.3 ± 0.6 kcal/mol

OCC(=C\P)/[N:2]=C/[CH3:1] → OC/C(=C\P)[NH:2]C=[CH2:1] ([1,3] hydrogen shift): broken C1-H3; formed N2-H3; Ea = 70.7 ± 0.6 kcal/mol   energy change 1.4 ± 0.6 kcal/mol